Lowest calculated barriers found (gas phase, electronic energies; reactants and products apart; ±0.5 kcal/mol)

C=C(N)/C=C/F.CCCN=C=O
  C=C(N)C(CF)C(=O)/N=C/CC   barrier 45 kcal/mol, ΔE -13 kcal/mol

CC(=O)CC(O)(O)CCCO
  CC(=O)CC(=O)CCCO.O   barrier 51 kcal/mol, ΔE +12 kcal/mol
  CC(=O)/C=C(\O)CCCO.O   barrier 53 kcal/mol, ΔE +8 kcal/mol
  C=CCC(O)(O)CC(C)=O.O   barrier 71 kcal/mol, ΔE +15 kcal/mol
  CC(=O)C/C(O)=C/CCO.O   barrier 72 kcal/mol, ΔE +19 kcal/mol
  CC(O)CC(O)(O)/C=C/CO   barrier 77 kcal/mol, ΔE +17 kcal/mol
  C=C=O.CC(O)(O)CCCO   barrier 89 kcal/mol, ΔE +29 kcal/mol
  CC(=O)OC(C)(O)CCCO   barrier 107 kcal/mol, ΔE -8 kcal/mol